Computed reactions, easiest found (gas phase, electronic energies; products apart)

# C=NC(=C)C(C)N
- CC(N)C1=NCC1: barrier 39 ± 1 kcal/mol   energy change 1 ± 1 kcal/mol
- C=C1NCNC1C: barrier 52 ± 1 kcal/mol   energy change -11 ± 1 kcal/mol
- C/N=C1/CC1(C)N: barrier 55 ± 1 kcal/mol   energy change 19 ± 1 kcal/mol
- C=C=NC.C=CN: barrier 62 ± 1 kcal/mol   energy change 28 ± 1 kcal/mol
- C=N[C@@]1(C)C[C@@H]1N: barrier 78 ± 2 kcal/mol   energy change 8 ± 1 kcal/mol
- C=CN=C.CC=N: barrier 103 ± 1 kcal/mol   energy change 20 ± 1 kcal/mol